Loss of hydrogen bromide: 12 computed examples (gas phase, no zero-point energy; products apart; closed-shell steps only)

(barrier, reaction energy; kcal/mol)
CC[C@H]1C[C@@](O)(Br)N[C@@H]1C>>Br.CC[C@H]1CC(=O)N[C@@H]1C  2 ± 1  -3 ± 1
CC(C)C1(Br)N=CCO1>>Br.CC(C)c1ncco1  22 ± 1  1 ± 1
CC1(C(O)(Cl)Br)CC1>>Br.CC1(C(=O)Cl)CC1  26 ± 1  -1 ± 1
C[C@H](O)[C@@](N)(Cl)Br>>Br.CC(O)C(=N)Cl  30 ± 1  12 ± 1
CC[C@H](O)[C@@H](O)Br>>Br.CCC(O)C=O  32 ± 1  15 ± 1
C[C@H](Br)O[C@](C)(CF)N(C)C>>Br.C=COC(C)(CF)N(C)C  32 ± 1  25 ± 1
N[C@]1(Br)CO[C@H]1O>>Br.NC1=COC1O  35 ± 1  31 ± 1
CC[C@H](O)[C@@H](O)Br>>Br.CC[C@@H]1O[C@@H]1O  43 ± 1  33 ± 1
C=C1CCCCC1(C)Br>>Br.C=C1CCCCC1=C  51 ± 1  23 ± 1
CN[C@H](C)[C@H](C)Br>>Br.C=CC(C)NC  52 ± 1  24 ± 1
C[C@]1(Br)C(=O)[C@@H](O)[C@@H]1Cl>>Br.C=C1C(=O)[C@@H](O)[C@@H]1Cl  60 ± 2  22 ± 1
CC1=C(Br)C[C@H](C)O[C@H]1C>>Br.CC1=C=C[C@H](C)O[C@H]1C  76 ± 1  61 ± 1